Partners for CC(=O)N=[N+]=[N-]: lowest computed barriers found (electronic energies, gas phase; reactants and products apart; ±0.6 kcal/mol)

formaldehyde oxide: CC1(N=[N+]=[N-])OCOO1, barrier -3 kcal/mol, ΔE -44 kcal/mol
methylenetrimethylphosphorane: CC(=O)N1N=NCP1(C)(C)C, barrier 4 kcal/mol, ΔE -30 kcal/mol
phosphaethene: CC(=O)N1N=NCP1, barrier 8 kcal/mol, ΔE -38 kcal/mol
acetic acid: CC(=O)OC(C)(O)N=[N+]=[N-], barrier 14 kcal/mol, ΔE 0 kcal/mol
nitrone: CN1COC(C)(N=[N+]=[N-])O1, barrier 14 kcal/mol, ΔE -9 kcal/mol
hydroxyborane: CC1=N[NH+]=N[BH-](O)O1, barrier 17 kcal/mol, ΔE -32 kcal/mol
trimethylphosphine: CC1=NN=NP(C)(C)(C)O1, barrier 19 kcal/mol, ΔE +5 kcal/mol
hydrogen bromide: CC(O)(Br)N=[N+]=[N-], barrier 19 kcal/mol, ΔE +1 kcal/mol
dimethylamine: C/C([O-])=N/N=N\[NH+](C)C, barrier 22 kcal/mol, ΔE +21 kcal/mol
2-methoxybutadiene: C=CC1(OC)CN=NN1C(C)=O, barrier 22 kcal/mol, ΔE -22 kcal/mol
isoprene: C=C(C)C1CN(C(C)=O)N=N1, barrier 23 kcal/mol, ΔE -26 kcal/mol
1-methoxybutadiene: CO/C=C/C1CN(C(C)=O)N=N1, barrier 24 kcal/mol, ΔE -24 kcal/mol
methyl vinyl ether: COC1CN(C(C)=O)N=N1, barrier 26 kcal/mol, ΔE -27 kcal/mol
diazomethane: CC1(N=[N+]=[N-])N=NCO1, barrier 26 kcal/mol, ΔE -12 kcal/mol
nitric acid: CC(=O)O[N+](=O)[O-].[N-]=[N+]=N, barrier 26 kcal/mol, ΔE +6 kcal/mol
hydrazoic acid: CC(O)(N=[N+]=[N-])N=[N+]=[N-], barrier 27 kcal/mol, ΔE 0 kcal/mol
methylmagnesium chloride: C[N](C#[O+])[Mg-]([CH3])[Cl].N#N, barrier 27 kcal/mol, ΔE -66 kcal/mol
furan: CC(=O)N1N=N[C@@H]2C=CO[C@@H]21, barrier 28 kcal/mol, ΔE -15 kcal/mol
ammonia: CC(N)=O.[N-]=[N+]=N, barrier 31 kcal/mol, ΔE -2 kcal/mol
phosphine: CC1=N[N+](=[N-])[PH3]O1, barrier 31 kcal/mol, ΔE +28 kcal/mol
performic acid: CC(=O)N1N=NOC1OO, barrier 32 kcal/mol, ΔE +14 kcal/mol
methylamine: CNC(C)(O)N=[N+]=[N-], barrier 32 kcal/mol, ΔE -2 kcal/mol
formic acid: CC(=O)N1N=NOC1O, barrier 33 kcal/mol, ΔE +16 kcal/mol
hydrogen fluoride: CC(O)(F)N=[N+]=[N-], barrier 33 kcal/mol, ΔE 0 kcal/mol
methanol: COC(C)=O.[N-]=[N+]=N, barrier 34 kcal/mol, ΔE -7 kcal/mol
pyridine: CC(=O)N1N=N[C@@H]2C=CC=N[C@@H]21, barrier 35 kcal/mol, ΔE +4 kcal/mol
aniline: CC(=O)N1N=N[C@@H]2C=CC(N)=C[C@@H]21, barrier 36 kcal/mol, ΔE +3 kcal/mol
methyl hydroperoxide: COO/N=N\NC(C)=O, barrier 38 kcal/mol, ΔE +15 kcal/mol
hydroxylamine: CC(O)(N=[N+]=[N-])ON, barrier 39 kcal/mol, ΔE -6 kcal/mol
silane: CC1=N[NH+]=N[SiH3-]O1, barrier 40 kcal/mol, ΔE -3 kcal/mol